Isomers by computed energy, kcal/mol (electronic energies, gas phase; best shapes found; ±0.6 kcal/mol)

| isomer | energy |
|---|---|
| C[C@H]1C(=O)CS[C@@H]1F | 0 |
| CC1=C(O)CSC1F | 7 |
| C/C(=C/F)C(=O)CS | 19 |
| C=C(O)C(C)C(F)=S | 22 |
| CSC(F)C(C)=C=O | 25 |
| C=C(O)/C(C)=C(/F)S | 28 |

| isomer | energy |
|---|---|
| CCn1nnnc1O | 0 |
| CCn1n[nH+]nc1[O-] | 5 |
| CCn1[nH]nnc1=O | 14 |
| CC[NH+]1N=NN=C1[O-] | 31 |

| isomer | energy |
|---|---|
| O[C@@H](S)[C@H]1CC=CC1=S | 0 |
| S=C1C[C@H]2C[C@@H]1[C@H](S)O2 | 2 |
| S=COC1CC=C(S)C1 | 3 |
| O[C@@H](S)[C@H]1C=CCC1=S | 5 |
| O[C@H]1CC(=S)[C@@H](C=S)C1 | 6 |
| SC1=C[C@H]2C[C@@H]1[C@H](S)O2 | 10 |
| C=C(S)[C@@H]1C=CO[C@H]1S | 16 |
| SC1=C2C[C@H](C1)O[C@H]2S | 57 |

| isomer | energy |
|---|---|
| CC(=O)[C@H](C)[C@@H](C)/N=C/O | 0 |
| C[C@@H]1[C@@H](C)[C@]2(C)OCN1O2 | 34 |
| C=C1ON(CO)[C@H](C)[C@H]1C | 45 |

| isomer | energy |
|---|---|
| CC(S)N=C=O | 0 |
| C/C=N\C(=O)S | 7 |
| C/C=N\C(O)=S | 10 |
| C=C/N=C(\O)S | 20 |

| isomer | energy |
|---|---|
| N=C(N)CC(=S)NCN | 0 |
| NC/N=C(\S)C=C(N)N | 12 |
| N=C(N)/C=C(/S)NCN | 15 |

| isomer | energy |
|---|---|
| CC/C(C)=C(/F)CN | 0 |
| C/C=C(/C)C(F)CN | 0 |
| CC1(C)C[C@H](N)[C@H]1F | 0 |
| C=C[C@H](C)[C@H](F)CN | 2 |
| CC1(C(F)CN)CC1 | 6 |
| CC1([C-](F)C[NH3+])CC1 | 76 |

| isomer | energy |
|---|---|
| C[C@@]12CC[C@@](S)(CC1)N2 | 0 |
| CC1(N)CCC(=S)CC1 | 1 |
| CC1(N)CC=C(S)CC1 | 4 |
| C[C@]1(N)CC[C@@H]2S[C@@H]2C1 | 5 |
| C/C=C(/S)CCC(C)=N | 19 |
| CC/C(S)=C\CC(C)=N | 19 |
| C=CC(S)CCC(C)=N | 22 |
| CCC(C)(N)CC=C=S | 27 |

| isomer | energy |
|---|---|
| CC1=C(F)CC=CC1 | 0 |
| CC1=C(F)C=CCC1 | 1 |
| CC1=CCCC=C1F | 2 |
| C=C1C(C)=CCC1F | 3 |
| CC1=CCC=C1CF | 4 |
| CC1=CC[C@H]2C[C@@]12F | 15 |
| C=C/C(C)=C(/F)C=C | 19 |

| isomer | energy |
|---|---|
| CC#CC(=O)CC(C)(Cl)CC | 0 |
| CC=C=CC(=O)C(C)(Cl)CC | 0 |
| CC#CCC(=O)C(C)(Cl)CC | 0 |
| CC#C[C@@H](C=O)[C@@](C)(Cl)CC | 5 |
| CC#C[C@H]1O[C@@H]1[C@@](C)(Cl)CC | 25 |